Calculated reactions, lowest barriers found (electronic energies, gas phase; products apart; closed-shell steps only; machine-learned potential)

Start: CNC(=O)Cc1ccccc1

| product | barrier (kJ/mol) | reaction energy (kJ/mol) | kind |
|---|---|---|---|
| CNC(=O)[C@@H]1[C@H]2C=CC=C[C@H]21 | 346 ± 9 | 140 ± 3 |  |
| CN=C=O.Cc1ccccc1 | 361 ± 3 | 78 ± 3 |  |
| CN1C(=O)CC2=CC=CCC21 | 397 ± 3 | 79 ± 3 |  |


Start: CN(C)CNC(=O)CP(=O)(O)O

| product | barrier (kJ/mol) | reaction energy (kJ/mol) | kind |
|---|---|---|---|
| C[NH+](C)C/N=C(\[O-])CP(=O)(O)O | 168 ± 4 | 104 ± 4 | [1,3] hydrogen shift |
| C=P(O)(O)O.CN(C)CN=C=O | 264 ± 4 | 263 ± 4 |  |


Start: CNC(=O)Cc1ccco1

| product | barrier (kJ/mol) | reaction energy (kJ/mol) | kind |
|---|---|---|---|
| C=C1CC=CO1.CN=C=O | 259 ± 3 | 150 ± 3 |  |
| CN/C(O)=C\c1ccco1 | 262 ± 3 | 86 ± 3 | [1,3] hydrogen shift |
| C[NH2+]/C([O-])=C\c1ccco1 | 309 ± 3 | 146 ± 3 | [1,3] hydrogen shift |
| CN1C(=O)C[C@H]2OC=C[C@@H]21 | 336 ± 9 | 103 ± 3 |  |
| CN=C=O.Cc1ccco1 | 362 ± 3 | 74 ± 3 |  |
| C=C=CC(=O)CC(=O)NC | 373 ± 3 | 103 ± 3 |  |


Start: C=C(C)CC(=O)NCC

| product | barrier (kJ/mol) | reaction energy (kJ/mol) | kind |
|---|---|---|---|
| C=C(C)C/C(O)=N\CC | 199 ± 3 | 62 ± 3 | [1,3] hydrogen shift |
| C=C(C)C.CCN=C=O | 237 ± 3 | 76 ± 3 |  |
| C=C(C)/C=C(/O)NCC | 269 ± 3 | 103 ± 3 | [1,3] hydrogen shift |
| CCN1CC(C)CC1=O | 349 ± 9 | -55 ± 3 |  |


Start: CNC(=O)COc1ccccc1

| product | barrier (kJ/mol) | reaction energy (kJ/mol) | kind |
|---|---|---|---|
| CN1C(=O)COC12C=CC=CC2 | 306 ± 4 | 75 ± 4 |  |
| C/N=C1/CO[C@H]2C=CC=C[C@@H]2O1 | 389 ± 4 | 191 ± 4 |  |
| CN=C=O.COc1ccccc1 | 461 ± 4 | 85 ± 4 |  |


Start: CC(C)CC(=O)NC[N+](=O)[O-]

| product | barrier (kJ/mol) | reaction energy (kJ/mol) | kind |
|---|---|---|---|
| C=NC(=O)CC(C)C.O=NO | 176 ± 3 | 119 ± 3 |  |
| C=N.CC(C)CC(=O)ON=O | 203 ± 3 | 122 ± 3 |  |
| CC(C)CC(=O)NCON=O | 216 ± 3 | 6 ± 3 | [1,2] shift of a group |
| CC(C)CC(=O)N/C=[N+](\[O-])O | 279 ± 3 | 53 ± 3 | [1,3] hydrogen shift |
| CC(C)/C=C(/[O-])NC[N+](=O)O | 309 ± 9 | 245 ± 9 | [1,6] hydrogen shift |


Start: CC(=O)NCN

| product | barrier (kJ/mol) | reaction energy (kJ/mol) | kind |
|---|---|---|---|
| C=N.CC(=N)O | 172 ± 2 | 133 ± 2 |  |
| C/C(O)=N\CN | 194 ± 2 | 60 ± 2 | [1,3] hydrogen shift |
| C/C(O)=N/CN | 203 ± 2 | 50 ± 2 |  |
| CC(=N)OCN | 229 ± 2 | 52 ± 2 | [1,3] shift of a group |
| C=C(O)NCN | 283 ± 2 | 104 ± 2 | [1,3] hydrogen shift |
| CC1(O)NCN1 | 285 ± 2 | 126 ± 2 |  |
| C.NCN=C=O | 363 ± 2 | 69 ± 2 | loss of methane |


Start: COCNC(=O)COOC

| product | barrier (kJ/mol) | reaction energy (kJ/mol) | kind |
|---|---|---|---|
| CO.COCNC(=O)C=O | 161 ± 9 | -198 ± 3 | loss of methanol |
| C=NC(=O)COOC.CO | 240 ± 3 | 134 ± 3 | loss of methanol |